Ring closure (ring of 3), calculated (gas phase, electronic energies)

(reaction energy; kJ/mol)
[N-]=[N+]=Cc1ccco1 → c1coc(C2N=N2)c1: 39 ± 2
[N-]=[N+]=Cc1ccccc1 → c1ccc(C2N=N2)cc1: 41 ± 3
C=CC=[N+]=[N-] → C=CC1N=N1: 44 ± 2
C#CC=[N+]=[N-] → C#CC1N=N1: 45 ± 2
CC(C)C=[N+]=[N-] → CC(C)C1N=N1: 28 ± 2
CC(=O)CC=[N+]=[N-] → CC(=O)CC1N=N1: 28 ± 2
C=CCC=[N+]=[N-] → C=CCC1N=N1: 29 ± 2
CCC=[N+]=[N-] → CCC1N=N1: 28 ± 2
C=[N+]=[N-] → C1N=N1: 41 ± 1
[N-]=[N+]=C[SiH3] → [SiH3]C1N=N1: 76 ± 1
C[Si](C)(C)C=[N+]=[N-] → C[Si](C)(C)C1N=N1: 76 ± 2